Calculated barriers (gas phase, no zero-point energy; relative to separate molecules; closed-shell steps only; from a machine-learned potential)

reaction, barrier (kcal/mol)
CC[C@H]1C[C@H](Br)C1=C=C=S>>C/C=C/CC(Br)C#CC=S,51.6 ± 0.7
CC[C@H]1C[C@H](Br)C1=C=C=S>>C/C=C/CC(Br)C=C=C=S,63.2 ± 2.1
N/C=C\C/C=C\[SiH3]>>NC[C@H]1C[C@H]1C=[SiH2],50.9 ± 0.6
C=C(Cl)/C(=C\C)C1=CS1>>C=C(Cl)C1=C(C=S)C1C,26.3 ± 2.1
C=C(Cl)/C(=C\C)C1=CS1>>C=C(Cl)/C(C=C=S)=C\C,29.5 ± 2.1
C=C(Cl)/C(=C\C)C1=CS1>>C=C/C(C1=CS1)=C(\C)Cl,38.8 ± 0.6
C=C(Cl)/C(=C\C)C1=CS1>>C=C=C(C=C)C1=CS1.Cl,60.3 ± 0.7
NO[C@H]([SiH3])[C@@H](O)/C(O)=C\[SiH3]>>N[SiH3].O=CC(O)/C(O)=C\[SiH3],43.1 ± 0.7
NO[C@H]([SiH3])[C@@H](O)/C(O)=C\[SiH3]>>O[C@@H]1[C@@H]([SiH3])ON[C@]1(O)C[SiH3],53.5 ± 0.7
C#CN1C2=CC21.CCSC=C=S>>C#CN1C2=CC21S/C=C/SCC,11.8 ± 0.9
CN(N)O.N#CC=C=CN>>N=C=C/C(=C\N)CN(N)O,78.2 ± 0.7
O=CC(F)O/C=C/CCO>>O=CC(CCO)O/C=C/F,45.1 ± 0.7
O=CC(F)O/C=C/CCO>>C=CCOC(F)C=O.C=O,49.7 ± 0.7
O=CC(F)O/C=C/CCO>>C=C/C=C/OC(F)C=O.O,71.3 ± 0.7
O=CC(F)O/C=C/CCO>>O=C=CF.O=CCCCO,73.8 ± 2.1
O=CC(F)O/C=C/CCO>>O=C[C@H](F)OC[C@@H]1CCO1,75.9 ± 0.7
O=CC(F)O/C=C/CCO>>O/C=C(/F)O/C=C/CCO,79.4 ± 0.7
O=CC(F)O/C=C/CCO>>C/C=C/OC(F)C=O.C=O,93.9 ± 0.7
CC1=NC(F)ON1>>Cc1ncon1.F,43.9 ± 0.5
CC1=NC(F)ON1>>CC1(F)N=CON1,45.2 ± 0.5
CC1=NC(F)ON1>>CC(=N)NC(=O)F,58.4 ± 2.1
CC1=NC(F)ON1>>C=C1NOC(F)N1,75.3 ± 0.5
CC1=NC(F)ON1>>CC1=N[C-](F)O[NH2+]1,84.1 ± 0.6